Computed activation energies (gas phase, no zero-point energy; relative to separate molecules; closed-shell steps only; from a machine-learned potential)

**CC(CC(=S)Br)OCO**

| product | barrier (kcal/mol) |
|---|---|
| Br.CC(C=C=S)OCO | 42.2 ± 0.6 |
| C=O.CC(O)CC(=S)Br | 47.7 ± 0.6 |
| C/C=C\C(=S)Br.OCO | 58.2 ± 0.6 |
| CC1C[C-](Br)[SH+]OCO1 | 60.1 ± 0.7 |
| CC(/C=C(/S)Br)OCO | 60.5 ± 0.6 |
| C=CCC(=S)Br.OCO | 72.9 ± 0.6 |
| CC1COCO1.S=CBr | 96.5 ± 0.7 |

**CC1(C)[SiH2]BCC1(O)CBr**

| product | barrier (kcal/mol) |
|---|---|
| CC(C)=C(CBr)CB[SiH2]O | 44.4 ± 0.8 |
| CC1(C)[SiH2]C[BH-]2[OH+]C21CBr | 55.0 ± 0.7 |
| CC1(CBr)OB[SiH2]C1(C)C | 56.8 ± 0.7 |
| CB[SiH2]C(C)(C)C(=O)CBr | 65.0 ± 0.7 |
| CC(C)[SiH2]BCC(=O)CBr | 85.9 ± 0.7 |
| CBr.CC1(C)[SiH2]BCC1=O | 87.7 ± 0.7 |

**C=C=C1NC1O.C=C=NC[SiH3]**

| product | barrier (kcal/mol) |
|---|---|
| C=C(NC[SiH3])C(=C)C1=NC1O | 16.1 ± 0.8 |
| C=C=C1NC1O/C(C)=N\C[SiH3] | 22.9 ± 0.8 |
| C#C[C@@]1(C/C=N/C[SiH3])N[C@@H]1O | 28.9 ± 0.8 |

**[BH3-][O+]=S(=O)(Cl)Cc1ccc(C(F)(F)F)cc1**

| product | barrier (kcal/mol) |
|---|---|
| BO[SH](=O)(Cl)Cc1ccc(C(F)(F)F)cc1 | 32.3 ± 1.1 |
| [BH3-][OH+]S(=O)(Cl)=Cc1ccc(C(F)(F)F)cc1 | 74.1 ± 1.1 |

**NC#C/C=N/C/C=C\N**

| product | barrier (kcal/mol) |
|---|---|
| N=C=C=CNC/C=C\N | 43.8 ± 0.6 |

**CCC(CCl)C(C)=N**

| product | barrier (kcal/mol) |
|---|---|
| C=C(CC)C(C)=N.Cl | 61.7 ± 0.6 |
| C=C(N)C(CC)CCl | 68.5 ± 0.6 |
| CC/C(CCl)=C(/C)N | 68.9 ± 0.6 |
| CC/C=C/Cl.C[C]N | 76.6 ± 0.6 |
| C.CCC(C#N)CCl | 100.6 ± 0.6 |

**COCCC1=C(C)N1**

| product | barrier (kcal/mol) |
|---|---|
| C=C1NC1(C)COC | 62.4 ± 0.6 |
| COCCC1N=C1C | 82.8 ± 2.1 |

**C=C([O-])OC(F)[S+]=O**

| product | barrier (kcal/mol) |
|---|---|
| O=C1COSC(F)O1 | 4.8 ± 2.1 |
| O=C1CS(=O)C(F)O1 | 8.9 ± 2.1 |
| CC(=O)OC(F)=S=O | 17.7 ± 2.1 |
| F[C@@H]1O[C@]2(CO2)OS1 | 36.9 ± 2.1 |